Isomers by computed energy, kJ/mol (electronic energies, gas phase; best shapes found; machine-learned potential)

| isomer | energy |
|---|---|
| CCC(C=O)(CO)C(C)=N | 0 |
| CC[C@]1(C=O)COC[C@@H]1N | 9 ± 3 |
| C=C(N)C(C=O)(CC)CO | 17 ± 3 |
| C=C(N)[C@]1(CC)CO[C@H]1O | 62 ± 3 |
| C=C1N[C@H](O)[C@@]1(CC)CO | 63 ± 3 |

| isomer | energy |
|---|---|
| COCCC(=O)OC(=O)Cc1ccco1 | 0 |
| COCCC(=O)OC(=O)/C=C\C=C/C=O | 69 ± 3 |
| C=C=CC(=O)CC(=O)OC(=O)CCOC | 110 ± 3 |

| isomer | energy |
|---|---|
| CC(=O)OC1=CC(=O)CC1 | 0 |
| CC(=O)/C=C1/CCC(=O)O1 | 11 ± 2 |
| C#CCCC(=O)OC(C)=O | 124 ± 2 |
| C#CC/C=C(/O)OC(C)=O | 196 ± 2 |
| C#CCCC(=O)OC(=C)O | 200 ± 2 |
| C=C=COC(=C)OC(C)=O | 257 ± 2 |
| CC(=O)OC1(O)C=C=CC1 | 310 ± 2 |

| isomer | energy |
|---|---|
| N=C1SC1F | 0 |
| FC=C=NS | 94 ± 1 |
| F/C=C1/NS1 | 105 ± 1 |
| F[C@H]1[C@@H]2SN12 | 120 ± 2 |
| F/C=C1N=[SH]/1 | 229 ± 1 |
| FC1[C-]2N[S+]21 | 259 ± 2 |

| isomer | energy |
|---|---|
| O=C=C=N/C=N\NC=S | 0 |
| O=C=C/N=C\SC1N=N1 | 5 ± 3 |
| O=C=C=N[C@H]1S[C@H]2NN12 | 154 ± 3 |
| O=C=C=NC(S)N1C=N1 | 206 ± 3 |

| isomer | energy |
|---|---|
| CN(SCO)C(=O)F | 0 |
| CNSCOC(=O)F | 18 ± 2 |
| CN1SCOC1(O)F | 47 ± 2 |

| isomer | energy |
|---|---|
| CC[C@H]1C=N[C@@](C)(N)C1(C)C | 0 |
| CC[C@H]1C(=N)C[C@@H](N)C1(C)C | 1 ± 3 |
| CCC1=CNC(C)(N)C1(C)C | 15 ± 3 |
| CCC(C=N)C(C)(C)C(C)=N | 63 ± 3 |
| C=C(N)C(C)(C)C(C=N)CC | 80 ± 3 |

| isomer | energy |
|---|---|
| C/N=C/[C@]1(C)C=N[C@H](C)O1 | 0 |
| C/N=C/C(C)=C/NCC=O | 33 ± 3 |
| C/C(C=N)=C/N(C)CC=O | 65 ± 3 |
| C=COC(C)(C=N)/C=N/C | 104 ± 3 |

| isomer | energy |
|---|---|
| CC[C@]1(C)SC=C[Si@@H]1C | 0 |
| C[Si@H]1C=CCC[C@]1(C)S | 3 ± 3 |
| C[C@@H]1C=C[Si@H](C)[C@@]1(C)S | 18 ± 3 |
| C#C[Si@H](C)[C@@](C)(S)CC | 110 ± 3 |

| isomer | energy |
|---|---|
| C=C(C=C=O)[SiH2]C | 0 |
| C=C1C=C(O)[SiH]1C | 7 ± 2 |
| C=C1CC(=O)[SiH]1C | 9 ± 2 |
| C=C(C)[Si](C)=C=O | 38 ± 2 |
| C=C1CC(O)=[Si]1C | 127 ± 2 |